Lowest calculated barriers found (gas phase, no zero-point energy; products apart; ±3 kJ/mol)

reactant: COCC1CC[C+]1c1ccc(F)cc1
product: C=[O+]CC(C)C(=C)c1ccc(F)cc1
barrier: 148 kJ/mol
reaction energy: +45 kJ/mol

reactant: C=C(C)C#CCC(F)NC
product: C=C(C)C#CC/C=N/C.F
barrier: 184 kJ/mol
reaction energy: +61 kJ/mol

reactant: C=C(C)C#CCC(F)NC
product: C/N=C/F.C=C=CC(=C)C
barrier: 234 kJ/mol
reaction energy: +87 kJ/mol

reactant: C=C(C)C#CCC(F)NC
product: C=C(C)C#C/C=C/F.CN
barrier: 286 kJ/mol
reaction energy: +115 kJ/mol

reactant: C=C(C)C#CCC(F)NC
product: CC1=C=[C-]CC(F)[NH+](C)C1
barrier: 351 kJ/mol
reaction energy: +284 kJ/mol